Computed reactions and their energies (gas phase, no zero-point energy; reactants and products apart; from a machine-learned potential, ±0.8 kcal/mol)

# C=C=NSCBr.OC1=C(F)C1O

| product | reaction energy (kcal/mol) | kind |
|---|---|---|
| C=CNSCBr.O=C1C(O)=C1F | -26.0 |  |
| O=C1[C@@H](O)[C@]1(F)C[C]NSCBr | -6.3 | addition |
| C#CN(SCBr)[C@@]1(O)[C@H](F)[C@@H]1O | -28.6 | addition |